Easiest reactions found, calculated (gas phase, no zero-point energy; from a machine-learned potential, ±0.6 kcal/mol)

reaction, barrier, reaction energy (kcal/mol)
N=C1[C@@H]2CC[C@@H](C2)[C@H]1O>>N[C@@]12O[C@@H]1[C@H]1CC[C@@H]2C1,39,+14
N=C1[C@@H]2CC[C@@H](C2)[C@H]1O>>N=C(C=O)C1CCCC1,91,+6
N=C1[C@@H]2CC[C@@H](C2)[C@H]1O>>N#CC(O)C1CCCC1,94,0